Computed barriers and reaction energies (gas phase, electronic energies; relative to the pair in contact; products in contact)

C[S-:3].O=C[CH2:1][Br:2] → C[S:3][CH2:1]C=O.[Br-:2] (substitution at carbon): broken C1–Br2; formed C1–S3; activation energy 4 ± 2 kJ/mol, energy change -126 ± 2 kJ/mol

C[S-:2].O=C[CH2:1]Br → C[SH:2].[O-]/C=[CH:1]/Br (hydrogen transfer between molecules): broken C1–H3; formed H3–S2; activation energy 67 ± 2 kJ/mol, energy change 46 ± 2 kJ/mol

C[S-:3].O=[CH:1][CH2:2]Br → Br[CH2-:2].C[S:3][CH:1]=O (substitution at carbon): broken C1–C2; formed C1–S3; activation energy 164 ± 2 kJ/mol, energy change 154 ± 2 kJ/mol

Br[CH2:1][CH:2]=[O:3].C[S-:4] → C[S:4][CH:2]([CH-:1]Br)[OH:3] (addition): broken C1–H5; formed C2–S4, O3–H5; activation energy 190 ± 2 kJ/mol, energy change 128 ± 2 kJ/mol

BrC[CH:1]=[O:2].[CH3:3][S-:4] → BrC[CH:1]([O:2][CH3:3])[S-:4] (two become one): broken C3–S4; formed C1–S4, O2–C3; activation energy 251 ± 2 kJ/mol, energy change -7 ± 2 kJ/mol

C([CH2:1][Br:2])=[O:3].C[S-:4] → C[S:4][O:3]C=[CH2:1].[Br-:2] (exchange): broken C1–Br2; formed O3–S4; activation energy 252 ± 9 kJ/mol, energy change -11 ± 2 kJ/mol